Computed reactant, transition state and product (gas phase, no zero-point energy; from a machine-learned potential, ±0.6 kcal/mol)

S=C(Cl)C1(Cl)CSC1 → S=C(Cl)C1(CCl)CS1

Reactant (Å):
S -1.2 1.9 1.5
C -1.3 0.8 0.4
Cl -2.6 0.7 -0.7
C -0.2 -0.3 0.2
Cl -1.0 -1.8 0.8
C 1.1 -0.0 0.9
S 1.8 0.7 -0.7
C 0.3 -0.3 -1.2
H 1.6 -0.9 1.1
H 1.1 0.7 1.7
H 0.7 -1.4 -1.5
H -0.3 0.1 -2.0

Transition state (Å), 42.5 kcal/mol above it:
S -1.3 1.8 1.8
C -1.1 1.0 0.4
Cl -2.2 1.2 -0.9
C -0.0 0.0 0.1
Cl -1.4 -2.0 0.5
C 1.2 0.1 0.8
S 1.6 0.9 -0.8
C 0.1 -0.8 -1.0
H 1.8 -0.8 1.0
H 1.3 0.8 1.7
H 0.8 -1.6 -1.0
H -0.6 -0.6 -1.9

Product (Å), at -3.5 kcal/mol:
S -1.3 1.8 1.7
C -1.0 1.1 0.3
Cl -2.1 1.4 -1.1
C 0.1 0.2 -0.0
Cl -1.2 -2.1 0.3
C 1.3 0.2 0.8
S 1.6 1.1 -0.7
C -0.2 -1.1 -0.8
H 1.8 -0.7 0.9
H 1.3 0.8 1.7
H 0.7 -1.6 -1.0
H -0.8 -0.9 -1.7

Bond lengths, start to saddle to product (Å; atoms in order): C4-Cl5 1.79, 2.43, 2.70; S7-C8 1.83, 2.21, 2.80; C4-S7 2.39, 2.05, 1.82; Cl5-C8 2.80, 2.46, 1.79


CN(C)C(=O)CB(O)O → C=C(OB(O)O)N(C)C ([1,3] shift of a group)

Reactant (Å):
C -0.0 0.8 -0.9
C 0.3 -0.4 -0.1
O 1.3 -1.1 -0.3
N -0.4 -0.7 1.0
C -1.6 0.0 1.4
C -0.1 -1.8 1.9
B 1.0 1.2 -2.1
O 2.1 0.4 -2.4
O 0.7 2.3 -2.8
H -1.0 0.7 -1.3
H -0.1 1.7 -0.3
H -1.9 0.8 0.7
H -1.5 0.5 2.4
H -2.4 -0.7 1.5
H -0.8 -2.6 1.7
H 0.9 -2.1 1.6
H -0.1 -1.5 2.9
H 2.1 -0.3 -1.7
H 1.3 2.4 -3.5

Transition state (Å), 29.2 kcal/mol above it:
C -0.5 1.2 -0.8
C 0.1 0.4 0.1
O 1.4 0.3 -0.0
N -0.5 -0.5 0.9
C -1.9 -0.4 1.3
C 0.2 -1.6 1.6
B 1.4 0.8 -1.5
O 1.4 -0.2 -2.5
O 2.1 1.9 -1.7
H -1.5 1.1 -1.1
H -0.1 2.3 -0.7
H -2.3 0.6 0.9
H -2.0 -0.4 2.3
H -2.5 -1.2 0.8
H -0.3 -2.5 1.4
H 1.2 -1.7 1.1
H 0.3 -1.4 2.6
H 0.8 -0.9 -2.3
H 2.4 1.9 -2.6

Product (Å), at 4.3 kcal/mol:
C -1.2 1.0 -0.9
C -0.3 0.6 -0.1
O 1.1 0.9 -0.3
N -0.5 -0.1 1.1
C -1.8 -0.4 1.4
C 0.5 -1.1 1.5
B 1.7 0.5 -1.4
O 1.1 -0.0 -2.5
O 3.1 0.8 -1.4
H -2.2 0.7 -0.8
H -0.9 1.7 -1.7
H -2.4 0.5 1.4
H -1.9 -0.8 2.5
H -2.3 -1.1 0.8
H 0.3 -2.0 1.0
H 1.5 -0.8 1.3
H 0.4 -1.3 2.6
H 0.2 -0.2 -2.4
H 3.5 0.6 -2.3

Changing bonds at start, saddle and product (Å; atoms numbered as listed): C1-B7 1.59, 1.99, 3.00; O3-B7 2.86, 1.51, 1.38


C/N=C1\C=C(C)OC1 → CNc1coc(C)c1 ([1,3] hydrogen shift)

Reactant (Å):
C -2.6 0.6 0.9
N -1.4 0.2 1.6
C -0.4 0.0 0.9
C -0.1 0.1 -0.6
C 1.2 -0.2 -0.7
C 2.0 -0.3 -2.0
O 1.9 -0.5 0.4
C 1.0 -0.3 1.5
H -2.6 0.4 -0.2
H -3.5 -0.0 1.4
H -2.9 1.6 1.1
H -0.8 0.3 -1.4
H 2.5 -1.3 -2.0
H 1.4 -0.1 -2.9
H 2.8 0.5 -2.0
H 1.3 0.5 2.1
H 0.9 -1.2 2.0

Transition state (Å), 69.5 kcal/mol above it:
C -2.5 0.7 1.3
N -1.1 0.6 1.5
C -0.3 -0.0 0.6
C -0.1 -0.1 -0.8
C 1.3 -0.3 -0.9
C 2.2 -0.3 -2.1
O 1.9 -0.5 0.3
C 0.9 -0.4 1.3
H -2.8 0.5 0.3
H -3.1 0.0 2.0
H -2.8 1.7 1.6
H -0.7 0.2 -1.6
H 2.7 -1.2 -2.1
H 1.6 -0.1 -3.0
H 2.9 0.6 -2.0
H 0.0 0.4 2.2
H 0.8 -1.4 1.7

Product (Å), at -1.8 kcal/mol:
C -2.5 0.5 1.0
N -1.1 0.9 1.5
C -0.1 0.3 0.8
C 0.1 0.3 -0.6
C 1.3 -0.3 -0.9
C 2.0 -0.6 -2.1
O 1.9 -0.6 0.3
C 1.0 -0.3 1.3
H -2.6 0.8 0.0
H -2.6 -0.6 1.1
H -3.2 1.0 1.7
H -0.6 0.7 -1.4
H 2.1 -1.7 -2.2
H 1.5 -0.2 -3.0
H 3.0 -0.2 -2.1
H -1.0 0.7 2.5
H 1.4 -0.5 2.3

Bond lengths, start to saddle to product (Å; atoms in order): C8-H16 1.09, 1.49, 2.60; N2-H16 2.80, 1.37, 1.01